Calculated reactions, lowest barriers found (electronic energies, gas phase; products apart; closed-shell steps only; machine-learned potential, ±0.6 kcal/mol)

reactant: C=C[C@H]1NOCC[C@@H]1O
product: C/C=C/NOCCC=O
reaction energy: 8.4 kcal/mol
barrier: 45.7 kcal/mol

reactant: C=C[C@H]1NOCC[C@@H]1O
product: C1C[C@@H]2OCC[C@H]2NO1
reaction energy: -6.1 kcal/mol
barrier: 88.8 kcal/mol

* * *

reactant: C=C(C)[C@](C)(N)S[C@H](C)O
product: CC(C)=C(C)N.CC(O)=S
reaction energy: 3.8 kcal/mol
barrier: 37.3 kcal/mol

reactant: C=C(C)[C@](C)(N)S[C@H](C)O
product: C=C(C)C(C)=N.CC(O)S
reaction energy: 14.7 kcal/mol
barrier: 46.2 kcal/mol

reactant: C=C(C)[C@](C)(N)S[C@H](C)O
product: C=C(C)C(C)(N)S.CC=O
reaction energy: 16.1 kcal/mol
barrier: 51.4 kcal/mol

reactant: C=C(C)[C@](C)(N)S[C@H](C)O
product: C[C@@H]1OC(C)(C)[C@](C)(N)S1
reaction energy: -13.1 kcal/mol
barrier: 53.8 kcal/mol

* * *

reactant: B1C2=C1CONC2
product: C=C1BC1=C.N=O
reaction energy: 61.8 kcal/mol
barrier: 59.4 kcal/mol

reactant: B1C2=C1CONC2
product: N=CC1=C(CO)B1
reaction energy: -34.7 kcal/mol
barrier: 69.1 kcal/mol

reactant: B1C2=C1CONC2
product: B=C1CON2CC12
reaction energy: 32.1 kcal/mol
barrier: 79.4 kcal/mol